Partners for NCC1=CC1: lowest calculated barriers found (electronic energies, gas phase; relative to separate molecules; closed-shell steps only; ±0.03 eV)

| partner | products | barrier (eV) | reaction energy (eV) |
|---|---|---|---|
| cyclopentadiene | NC[C@@]12C[C@@H]1[C@@H]1C=C[C@H]2C1 | 0.44 | -1.98 |
| isoprene | CC1=CC[C@@]2(CN)C[C@H]2C1 | 0.61 | -3.01 |
| methylborane | CB/C=C(\C)CN | 0.69 | -3.07 |
| phenol | NC[C@@]12C[C@@H]1[C@H]1C=C[C@@H]2C(O)=C1 | 1.09 | -0.85 |
| imidazole | NCC1(C2C=NC=N2)CC1 | 1.72 | -1.48 |
| methylamine | NCC1(CN)CC1 | 3.01 | -2.20 |